Isomers, calculated energies in kcal/mol (gas phase, no zero-point energy; best shapes found)

isomer,energy
CC(=O)CC(C)(C)C,0.0
C=C(O)CC(C)(C)C,11.2 ± 0.3
C/C(O)=C/C(C)(C)C,12.0 ± 0.3
C=C(C)OC(C)(C)C,18.7 ± 0.3
C[C@H]1O[C@@H]1C(C)(C)C,23.2 ± 0.3

---

isomer,energy
N=CC(N)SS,0.0
N[C@H]1N[C@@H]1SS,13.3 ± 0.4
N[C@H]1NS[C@@H]1S,16.5 ± 0.4

---

isomer,energy
CC(=O)NCC(=O)COCO,0.0
COOCC(=O)CNC(C)=O,62.7 ± 0.8
COOC/C(O)=C/NC(C)=O,67.8 ± 0.8
COO/C=C(/O)CNC(C)=O,68.3 ± 0.8
COOCC1(O)CN=C(C)O1,68.9 ± 0.8
COO/C=C1/CNC(C)(O)O1,83.5 ± 0.8

---

isomer,energy
CO[C@H]1C(=O)C[C@@H]1P(C)O,0.0
CO[C@@H]1[C@@H]2O[C@@]1(C)OP2C,15.6 ± 0.7
C=C1O[C@H](P(C)O)[C@H]1OC,17.8 ± 0.7
C=C=C(OC)C(O)P(C)O,23.7 ± 0.7
C#C[C@H](OC)[C@H](O)P(C)O,27.5 ± 0.7

---

isomer,energy
CC1=C(C)C(C)C=C1,0.0
CC1=C(C)CCC=C1,0.1 ± 0.3
CC1=CCC=CC1C,0.9 ± 0.3
C[C@H]1C=CC=C[C@H]1C,2.9 ± 0.3
C=C1C=C[C@@H](C)[C@@H]1C,3.1 ± 0.3
CC1=C[C@H]2C[C@H]2[C@@H]1C,11.4 ± 0.3
C=C/C=C\C(C)=C\C,20.5 ± 0.3

---

isomer,energy
C=[N+]([S-])/C(C=O)=C\O,0.0
O=C/C(=C/O)CN=S,2.4 ± 2.1
O=CC1(C=O)CN1S,7.5 ± 0.6